Isomers by computed energy, eV (electronic energies, gas phase; best shapes found; from a machine-learned potential, ±0.03 eV)

CC[C@@]1(C)OCC(=O)[C@@]1(F)Cl  0.00
CC[C@@]1(C)OC=C(O)[C@@]1(F)Cl  0.28
CC[C@H](C)[C@](F)(Cl)C(=O)C=O  0.28
C/C=C(/C)C(F)(Cl)C(=O)CO  0.46
C=C(CC)C(F)(Cl)C(=O)CO  0.50
C=C(CC)OC/C(O)=C(/F)Cl  1.22
C/C=C(/C)OC/C(O)=C(\F)Cl  1.31

CC(=N)C1([SiH3])CC1  0.00
C=C(N)C1([SiH3])CC1  0.16
CCC1([SiH3])CC1=N  0.65
[CH-]=C([NH3+])C1([SiH3])CC1  3.17

N=C(C#CBr)NC=O  0.00
N/C(C#CBr)=N/C=O  0.13
N=C1/C(=C\Br)N1C=O  0.90
N=C=C=C(Br)OC=N  1.06

N=CC(=O)C(=O)C=O  0.00
O=Cc1o[nH+]cc1[O-]  1.57
O=CC1=C2OC2NO1  4.49

CC/C(C#N)=C\S  0.00
CCC(C#N)C=S  0.20
CCC=C=NC=S  1.29
CCC1(C=S)C=N1  1.80

C=C(C)C/C(=N/C)OC  0.00
C=CCC/C(=N/C)OC  0.13
C/N=C(/CC1CC1)OC  0.41

CN[C@@]1(C)CCC[Si@H]1C  0.00
CCC[SiH](C)/C(C)=N/C  0.32
C[C-]1CCC[SiH](C)[NH+]1C  2.09

C#CC/N=C(/CCC(=O)O)OC  0.00
CO/C(CCC(=O)O)=N\C1C=C1  0.70
C#CC/N=C(/CC=C(O)O)OC  0.97

CO/C(C)=N/CNC(C)=O  0.00
COC1(C)NCN=C(C)O1  0.39
CO/C(C)=N/C/N=C(\C)O  0.61
C=C1NCNC(C)(OC)O1  1.05
C=NC(C)(OC)OC(C)=N  1.24

CCNC1OCC1(C)C  0.00
C=C(C)C(NCC)OC  0.19
CCN1C[C@@H](C)[C@@H]1OC  0.48